Easiest reactions found, calculated (gas phase, no zero-point energy; products apart, ions in contact; closed-shell steps only)

reaction, barrier, reaction energy (kJ/mol)
NOC1CCC(N)=C1O>>NO.[NH2+]=C1CCC=C1[O-]  169 ± 3  105 ± 3
NOC1CCC(N)=C1O>>N=O.NC1CCC=C1O  210 ± 3  129 ± 3
NOC1CCC(N)=C1O>>NC1=CCC=C1O.NO  240 ± 4  69 ± 3
O=C(Cl)[C@]1(Cl)O[C@H]2C[C@H]21>>O=CC/C=C(/Cl)C(=O)Cl  180 ± 3  -117 ± 3
O=C(Cl)[C@]1(Cl)O[C@H]2C[C@H]21>>O=CC/C=C(\Cl)C(=O)Cl  189 ± 9  -133 ± 3
O=C(Cl)[C@]1(Cl)O[C@H]2C[C@H]21>>C1=CC1.O=C(Cl)C(=O)Cl  264 ± 3  117 ± 3
O=C(Cl)[C@]1(Cl)O[C@H]2C[C@H]21>>O=C(Cl)C1=[O+][C@H]2C[C@@H]12.[Cl-]  274 ± 9  265 ± 9